Loss of ketene: 10 computed examples (gas phase, electronic energies; products apart; closed-shell steps only; from a machine-learned potential)

(barrier, reaction energy; kcal/mol)
- C=C1ON1C(=O)Cl → C=C=O.O=C=NCl: 23.1 ± 0.5, -19.8 ± 0.5
- C#COC(=C=O)C1CC=CS1 → C=C=O.O=C=C=C1CC=CS1: 35.9 ± 0.8, -27.1 ± 0.8
- C#COCC=C → C=C=C.C=C=O: 42.4 ± 0.3, -8.0 ± 0.3
- C=CC(CCS)OC(=C)O → C=C=O.C=CC(O)CCS: 45.7 ± 0.7, +12.5 ± 0.7
- C/C=N/C(F)(C#N)C(C)=O → C=C=O.CC/N=C(/F)C#N: 66.2 ± 0.7, +24.4 ± 0.7
- C/C=N/C(F)(C#N)C(C)=O → C=C=O.CC/N=C(\F)C#N: 66.5 ± 0.7, +24.6 ± 0.7
- C/C=N/C(F)(C#N)C(C)=O → C/C=N/C(F)=C=N.C=C=O: 71.1 ± 0.7, +53.1 ± 0.7
- C=C(O)NN(CC)CC → C=C=O.CCN(N)CC: 74.5 ± 0.6, +19.2 ± 0.6
- CCCC(F)(Br)C(C)=O → C=C=O.CCCC(F)Br: 92.7 ± 0.6, +27.9 ± 0.6
- C=C(O)C(C)(O)COS → C=C=O.CC(O)COS: 99.0 ± 0.6, +20.8 ± 0.6